Isomers by computed energy, eV (gas phase, no zero-point energy; best shapes found; ±0.03 eV)

C=CCC(=O)C[N+](=O)[O-]  0.00
C=CCC(=O)CON=O  0.06
C=CCC(=O)/C=[N+](/[O-])O  0.16
C=CCC(=O)O[N+](=C)[O-]  0.38

---

CSC1(C)OC=C(C)C1=O  0.00
C=C(SC)C(=O)/C(C)=C\O  0.54
C=C(SC)C(=O)C(C)C=O  0.65
CSC1(C)O/C1=C(\C)C=O  1.52